Calculated reactions (gas phase, no zero-point energy; closed-shell steps only)

product, barrier (kcal/mol)

Start: CC1=CS[C@H](C=O)[C@H]1C
C=C1[C@H](C)[C@@H]2S[C@H]1[C@@H]2O	58.1 ± 0.6
C=O.Cc1cscc1C	64.1 ± 0.6  (loss of formaldehyde)
CC1=C(C)[C@H]2S[C@@H]1[C@H]2O	69.5 ± 0.7
C/C(C=S)=C(\C)CC=O	70.8 ± 0.6
CC1=CS/C(=C/O)C1C	73.7 ± 0.6  ([1,3] hydrogen shift)
C/C(=C/S)C(C)C=C=O	77.0 ± 2.1
C/C(C=S)=C/C(C)C=O	85.0 ± 0.6